Dissociation, calculated barrier (gas phase, no zero-point energy; from a machine-learned potential, ±2 kJ/mol)

barrier in kJ/mol
[N-]=[N+]=COc1ccccc1 → N#N.[CH]Oc1ccccc1: 43
CC(=O)NC=[N+]=[N-] → N#N.[CH]NC(C)=O: 52
[N-]=[N+]=COC(F)(F)F → N#N.[CH]OC(F)(F)F: 58
NC(Br)/C=C/CO → [Br-].[NH2+]=C/C=C/CO: 78
C/C(F)=C\C(N)Br → C/C(F)=C\C=[NH2+].[Br-]: 79
CS(=O)(=O)C=[N+]=[N-] → N#N.[CH]S(C)(=O)=O: 127